Computed reactions, easiest found (electronic energies, gas phase; products apart; closed-shell steps only; machine-learned potential)

# FC1=CC2(F)NN2O1

| product | barrier (kJ/mol) | reaction energy (kJ/mol) | kind |
|---|---|---|---|
| [O-]/C(F)=C\C1(F)N=[NH+]1 | 49 ± 3 | -30 ± 2 | ring opening |

* * *

# C[C@](N)(C#CBr)[C@@H]1CN1

| product | barrier (kJ/mol) | reaction energy (kJ/mol) | kind |
|---|---|---|---|
| C/N=C/C(C)(N)C#CBr | 274 ± 3 | -39 ± 3 |  |
| C[C@]1(N)C(Br)=CN2C[C@H]21 | 308 ± 9 | -141 ± 3 |  |
| C[C@]12[NH2+][C-]1[C@@H](Br)N1C[C@H]12 | 321 ± 9 | 122 ± 3 |  |

* * *

# CCC=C=C=NC(C)NN

| product | barrier (kJ/mol) | reaction energy (kJ/mol) | kind |
|---|---|---|---|
| C/C=N/N.CC/C=C\C#N | 78 ± 3 | -116 ± 3 |  |
| CCC=C=C1NNC(C)N1 | 242 ± 3 | -69 ± 3 |  |
| C=CNN.CCC=C=C=N | 318 ± 3 | 90 ± 3 |  |
| CCC=C=[C-]/N=C(\C)[NH2+]N | 328 ± 3 | 199 ± 3 | [1,2] hydrogen shift |

* * *

# CN1OC12OC(=O)N2C

| product | barrier (kJ/mol) | reaction energy (kJ/mol) | kind |
|---|---|---|---|
| C/N=C1\ON1C.O=C=O | 115 ± 3 | -21 ± 3 | retro-[2+2] cycloaddition |
| CN1OC1=O.CN=C=O | 127 ± 3 | 21 ± 3 | retro-[2+2] cycloaddition |
| CN1C(=O)N1C.O=C=O | 140 ± 9 | -106 ± 3 | loss of carbon dioxide |
| C=NC1(O)OC(=O)N1C | 180 ± 3 | -193 ± 3 |  |

* * *

# C=C(F)/C([SiH3])=N\CC

| product | barrier (kJ/mol) | reaction energy (kJ/mol) | kind |
|---|---|---|---|
| C/C=N/C([SiH3])=C(\C)F | 141 ± 2 | -49 ± 2 | [1,5] hydrogen shift |
| CCN1[SiH2]/C1=C(\C)F | 239 ± 3 | 6 ± 3 |  |
| C=N/C([SiH3])=C(/F)CC | 283 ± 3 | -13 ± 2 | [1,5] shift of a group |

* * *

# C/C(C=O)=C/SCN

| product | barrier (kJ/mol) | reaction energy (kJ/mol) | kind |
|---|---|---|---|
| C/C(C=S)=C/OCN | 165 ± 2 | 36 ± 2 | [1,5] shift of a group |
| C/C(C=O)=C/S.C=N | 167 ± 2 | 99 ± 2 |  |
| C=N.CC(C=O)C=S | 169 ± 2 | 120 ± 2 |  |
| CC(=C=S)C=O.CN | 243 ± 2 | 97 ± 2 | loss of methylamine |
| C[C@H](C=O)[C@@H]1NCS1 | 392 ± 2 | 41 ± 2 |  |

* * *

# CCCN(N)/C=C\Br

| product | barrier (kJ/mol) | reaction energy (kJ/mol) | kind |
|---|---|---|---|
| C=CC.N/N=C\CBr | 249 ± 2 | 34 ± 2 | loss of propene |
| CCCN([NH3+])/[C-]=C\Br | 266 ± 2 | 261 ± 2 | [1,3] hydrogen shift |
| NN1CCCC1CBr | 397 ± 2 | -81 ± 2 |  |

* * *

# CC/C(C[SiH3])=C(/N)P

| product | barrier (kJ/mol) | reaction energy (kJ/mol) | kind |
|---|---|---|---|
| CC/C(C[SiH3])=C(/[NH3+])[PH-] | 206 ± 2 | 168 ± 2 | [1,3] hydrogen shift |
| CC[C@]1(C[SiH3])P[C@H]1N | 212 ± 9 | 18 ± 2 |  |
| C=C(CC)C(=N)P.[SiH4] | 249 ± 2 | 118 ± 2 |  |
| CC/C(C)=C(\P)N[SiH3] | 254 ± 2 | -46 ± 2 |  |
| CCC(C[SiH3])C(N)=P | 255 ± 2 | -17 ± 2 | [1,3] hydrogen shift |
| C=C(CC)C(N)=P.[SiH4] | 261 ± 2 | 104 ± 2 |  |
| C.C=C(C[SiH3])C(N)=P | 300 ± 2 | 56 ± 2 | loss of methane |